Calculated reactions and barriers (gas phase, no zero-point energy; relative to separate molecules; closed-shell steps only; ±4 kJ/mol)

C=CN(S)[CH:2]=[CH2:1].CN1C[NH:3]CS1 → C=CN(S)[CH:2]([CH3:1])[N:3]1CSN(C)C1 (addition): broken N3-H4; formed C1-H4, C2-N3; ΔE = -75 kJ/mol, activation energy 235 kJ/mol

C=CN(S)[CH:2]=[CH2:1].CN1SCN[CH2:3]1 → C=CN(S)[CH2:2][CH2:1][CH:3]1NCSN1C (addition): broken C3-H4; formed C1-C3, C2-H4; ΔE = -92 kJ/mol, activation energy 406 kJ/mol